Isomers by computed energy, kJ/mol (electronic energies, gas phase; best shapes found)

| isomer | energy |
|---|---|
| CC1=CN=C(C)CN1 | 0 |
| CC1=NCC(C)N=C1 | 7 ± 2 |
| CC1=CNC(C)C=N1 | 18 ± 2 |
| CC1=CN=CCN1C | 46 ± 2 |
| CC1=N[C@H]2[C@H](C)N2C1 | 61 ± 2 |
| C[C@H]1C=N[C@@]2(C)CN12 | 74 ± 2 |
| C=N/C(C)=C\N=C\C | 91 ± 2 |
| C[C-]1C=NC(C)C=[NH+]1 | 95 ± 2 |

---

| isomer | energy |
|---|---|
| CC(C)=C1C=COCC1 | 0 |
| C=C(C)C1=CCOCC1 | 21 ± 2 |
| C=CC(CC=O)=C(C)C | 31 ± 2 |

---

| isomer | energy |
|---|---|
| C=C1O[C@]2(C[C@H]2C)N=C1O | 0 |
| C=C(OC1=C(C)C1)C(N)=O | 134 ± 3 |
| C=C(OC1=C(C)C1)C(=N)O | 183 ± 3 |

---

| isomer | energy |
|---|---|
| CC1C=NNC(=N)C12CSC2 | 0 |
| C[C@H]1C=NNC(=N)[C@]1(C)C=S | 4 ± 3 |
| C[C@H]1C=NN=C(N)[C@]1(C)C=S | 16 ± 3 |
| C[C@@H](/C=N\N)[C@](C)(C#N)C=S | 60 ± 3 |
| C[C@H]1[C@H]2N=NC(=N)[C@]1(C)[C@@H]2S | 72 ± 3 |
| C[C@H]1[C]NNC(=N)[C@]1(C)C=S | 192 ± 3 |

---

| isomer | energy |
|---|---|
| CCC(CCS)C(N)=O | 0 |
| CC[C@H]1CCS[C@]1(N)O | 40 ± 3 |
| CCC(CCS)C(=N)O | 52 ± 3 |

---

| isomer | energy |
|---|---|
| CC1CCC(=O)O1 | 0 |
| C=CCCC(=O)O | 46 ± 1 |
| O=C1CCC(O)C1 | 52 ± 1 |
| CCC1CC(=O)O1 | 65 ± 1 |
| C=C(O)CCC=O | 119 ± 1 |
| O[C@]12CC[C@H](C1)O2 | 155 ± 1 |

---

| isomer | energy |
|---|---|
| COC(C)CCS | 0 |
| COCC(C)CS | 6 ± 2 |
| COCCC(C)S | 8 ± 2 |

---

| isomer | energy |
|---|---|
| C=NCC(C=O)NC | 0 |
| CN1CN2CC1CO2 | 110 ± 2 |
| C[NH+]1CN2C[C-]1CO2 | 307 ± 2 |

---

| isomer | energy |
|---|---|
| CC1(C)C=CC(=O)C1O | 0 |
| CC1(C)C=CC(O)=C1O | 55 ± 2 |
| CC(C)=CCC(=O)C=O | 66 ± 2 |
| CC(C)(C=O)CC=C=O | 71 ± 2 |
| CC(C)/C=C\C(=O)C=O | 72 ± 2 |

---

| isomer | energy |
|---|---|
| CC1=NCC(C)(O)C1 | 0 |
| C=C1CC(C)(O)CN1 | 29 ± 2 |
| C=C(C)NCC(C)=O | 40 ± 2 |
| C=C(CC(C)=O)NC | 45 ± 2 |
| C=C(O)CNC(=C)C | 92 ± 2 |
| C=C1[CH-]C(C)(O)C[NH2+]1 | 241 ± 2 |